Loss of ethane: 6 computed examples (gas phase, electronic energies; products apart; closed-shell steps only; machine-learned potential)

(reaction energy, barrier; kcal/mol)
CCC(C)/C(F)=C(/C)O>>C/C=C(/F)C(C)=O.CC  10.2 ± 0.6  67.7 ± 0.6
CCCC(O)(CC)C(=O)CC>>CC.CCCC(=O)C(=O)CC  15.1 ± 0.4  90.2 ± 0.5
CCC(=O)NCC(C)O>>CC.CC1CNC(=O)O1  3.1 ± 0.6  92.5 ± 0.6
CCSCCC(C)CO>>CC.OCC1CCSC1  3.8 ± 0.6  95.1 ± 2.1
C=C(Cl)C(C)(N)CC>>C=C(Cl)C(C)=N.CC  15.2 ± 0.6  100.4 ± 0.6
CCON(CC)C(C)(F)CC>>C=C(F)N(CC)OCC.CC  27.1 ± 0.8  121.4 ± 0.8